Calculated relative energies of isomers, kJ/mol (electronic energies, gas phase; best shapes found; from a machine-learned potential)

CC([O-])CCO  0
CC(O)CC[O-]  3 ± 1
CC(O)[CH-]CO  122 ± 1
[CH2-]C(O)CCO  132 ± 1
CC(O)C[CH-]O  166 ± 1

C#CCC1(C)OCCO1  0
C#C/C=C(\C)OCCO  36 ± 2
CC12CC1=COCCO2  60 ± 2

C=CC(C)OP(C)(=O)S  0
COP1OC(C)CCS1  69 ± 3
C=CC(C)OP(S)OC  136 ± 3

CP1CCCC1N  0
CP1(N)=CCCC1  57 ± 2
CCCP(C)C=N  58 ± 2
CPCCCC=N  70 ± 2

CO/C(C)=C(\F)C=O  0
C=C(OC)/C(F)=C\O  21 ± 2
CO[C@H]1C[C@]1(F)C=O  54 ± 2

N=CC(Cl)=C1CC1  0
ClC1=CNC12CC2  57 ± 2
N/C=C(/Cl)C1=CC1  62 ± 2
CCC1=NC=C1Cl  103 ± 2